Calculated start, saddle point and product (gas phase, electronic energies; machine-learned potential, ±2 kJ/mol)

C[C@@H]1NS[C@]1(C)N → CC(=N)C(C)NS

17
reactant, positions in Å
C -1.59 -0.54 0.87
C -0.87 0.30 -0.16
N -1.21 -0.06 -1.56
S 0.39 0.49 -2.14
C 0.65 0.11 -0.32
C 1.54 1.09 0.40
N 1.06 -1.23 -0.04
H -1.23 -0.31 1.87
H -2.66 -0.35 0.83
H -1.43 -1.60 0.69
H -1.05 1.36 0.03
H -1.93 0.54 -1.94
H 2.58 0.96 0.09
H 1.49 0.91 1.48
H 1.25 2.12 0.19
H 2.03 -1.36 -0.27
H 0.52 -1.89 -0.59

17
transition state, 100 kJ/mol above the reactant
C -1.53 -0.35 0.94
C -0.76 0.31 -0.20
N -1.11 -0.21 -1.50
S -0.22 0.76 -2.72
C 0.71 0.02 -0.06
C 1.59 0.84 0.79
N 1.12 -1.05 -0.65
H -1.20 0.02 1.91
H -2.59 -0.12 0.83
H -1.40 -1.43 0.91
H -0.87 1.40 -0.15
H -2.10 -0.12 -1.66
H 2.60 0.44 0.86
H 1.16 0.94 1.78
H 1.62 1.84 0.35
H 2.09 -1.31 -0.66
H 0.45 -1.43 -1.32

17
product, -3 kJ/mol relative to the reactant
C -1.46 -0.36 1.01
C -0.67 0.23 -0.15
N -1.19 -0.33 -1.38
S -0.63 0.40 -2.82
C 0.81 -0.09 0.03
C 1.55 0.83 0.95
N 1.32 -1.08 -0.59
H -1.10 0.01 1.97
H -2.51 -0.09 0.93
H -1.37 -1.45 1.00
H -0.76 1.32 -0.12
H -2.19 -0.35 -1.39
H 2.55 0.46 1.15
H 1.03 0.95 1.90
H 1.63 1.82 0.50
H 2.30 -1.17 -0.35
H 0.25 -0.56 -3.16

Bond lengths, start to saddle to product (Å; atoms in order): S4–C5 1.88, 2.91, 3.22; N7–H17 1.01, 1.03, 2.82; S4–H17 2.84, 2.68, 1.34